Easiest computed reactions found for O/C=C\c1ccco1, by partner (gas phase, no zero-point energy; relative to separate molecules; products in contact; closed-shell steps only; ±0.02 eV)

barrier and reaction energy in eV
ozone → O[C@H]1OOO[C@H]1c1ccco1   0.18   -2.25
hydrogen bromide → O/C=C\C1=[O+]CC=C1.[Br-]   0.71   +0.20
isoprene → C=C[C@]1(C)C[C@@H]2C=C[C@@]1(/C=C\O)O2   1.12   -0.01
formic acid → O=COC1(/C=C\O)C=CCO1   1.20   +0.27
hydrogen cyanide → N=CC(C=O)c1ccco1   1.32   -0.30
hydrazine → NNC(O)/C=C1\CC=CO1   1.79   -0.04
methanol → COC(O)Cc1ccco1   2.07   -0.73